Calculated start, saddle point and product (electronic energies, gas phase; machine-learned potential, ±0.7 kcal/mol)

CCC(=O)C/C=C(\N)C#N → CC[C@]1(O)C[C@H]1C(=N)C#N

Start (Å)
C -1.873 1.999 -0.574
C -1.324 0.776 -1.298
C -1.045 -0.430 -0.429
C -0.508 -0.226 0.978
C 0.965 0.058 0.884
C 1.843 -0.905 0.536
N 1.518 -2.226 0.278
C 3.245 -0.589 0.489
N 4.379 -0.358 0.436
O -1.156 -1.555 -0.875
H -1.147 2.418 0.120
H -2.777 1.758 -0.017
H -2.124 2.776 -1.294
H -1.994 0.441 -2.087
H -0.374 1.027 -1.779
H -1.018 0.591 1.481
H -0.684 -1.150 1.532
H 1.342 1.046 1.093
H 2.225 -2.754 -0.202
H 0.587 -2.377 -0.085

Saddle point (Å), 43.9 kcal/mol above the start
C -1.272 2.043 -0.644
C -0.886 0.740 -1.324
C -0.687 -0.454 -0.429
C -0.823 -0.414 1.042
C 0.638 -0.045 0.986
C 1.605 -0.983 0.671
N 1.398 -2.292 0.452
C 2.911 -0.463 0.315
N 3.943 -0.014 0.043
O -0.448 -1.576 -1.025
H -0.502 2.391 0.044
H -2.205 1.946 -0.093
H -1.413 2.818 -1.394
H -1.671 0.442 -2.023
H 0.017 0.858 -1.925
H -1.435 0.385 1.440
H -1.059 -1.372 1.494
H 0.914 0.995 1.063
H 0.437 -2.091 -0.544
H 0.618 -2.593 1.037

Product (Å), 25.2 kcal/mol from the start
C -1.227 2.125 -0.589
C -0.910 0.835 -1.326
C -0.483 -0.326 -0.465
C -0.892 -0.469 0.960
C 0.549 -0.125 0.645
C 1.631 -1.122 0.776
N 1.543 -2.372 1.026
C 2.958 -0.598 0.496
N 3.985 -0.113 0.269
O -0.414 -1.487 -1.240
H -0.367 2.505 -0.037
H -2.052 1.998 0.108
H -1.517 2.894 -1.303
H -1.789 0.499 -1.879
H -0.123 1.002 -2.064
H -1.471 0.305 1.439
H -1.109 -1.475 1.293
H 0.860 0.895 0.816
H 0.336 -2.027 -0.976
H 0.575 -2.619 1.233

Changing bonds at start, saddle and product (Å; atoms numbered as listed): N7-H19 1.00, 1.40, 2.36; C3-C5 2.45, 1.98, 1.53; O10-H19 3.65, 1.13, 0.96